Isomers, calculated energies in kJ/mol (gas phase, no zero-point energy; best shapes found; ±3 kJ/mol)

CC1C=C(N(C)C)CO1 < C=C(CCC=O)N(C)C < C=C1COCCCN1C < C=COCC(=C)N(C)C
0, 3, 16, 79

CNC1=NSCC1(C)C < C/N=C1/NSCC1(C)C < C=C(C)/C(=N\SC)NC < CN=C=NSCC(C)C < CNC1N=[S+][CH-]C1(C)C < [CH2-][NH2+]C1=NSCC1(C)C
0, 57, 91, 103, 160, 305

C/C(=C\C=O)c1cccs1 < C1=CC(c2cccs2)CO1 < O=C[C@H]1C[C@H]1c1cccs1 < c1csc([C@H]2[C@H]3CO[C@H]32)c1 < C=C=CC(=S)C1C=COC1 < S=CC=C=CC1C=COC1
0, 29, 48, 170, 220, 224

NC1=NCC(=S)O1 < N=C1NCC(=S)O1 < N#CNCC(O)=S < N=C=NCC(=O)S < N=C=NCC(O)=S
0, 17, 53, 60, 76

C/C(Cl)=C\C=O < ClC1CC=CO1 < ClC1C=COC1 < ClC1C=CCO1 < O=C[C@H]1C[C@H]1Cl
0, 4, 9, 10, 50

CN1COC2(CC2(C)C)P1 < CN(CO)PC1=CC1(C)C < CC(C)=CC#[PH]N(C)CO
0, 118, 194